Computed reactant, transition state and product (gas phase, electronic energies; from a machine-learned potential, ±0.7 kcal/mol)

CCCCC=C=S → CC1CCC=C1S

Start (Å)
C -1.8 1.4 0.7
C -0.8 0.3 0.6
C -0.4 -0.1 -0.8
C 0.6 -1.2 -0.9
C 2.0 -0.9 -0.5
C 2.5 -0.2 0.5
S 3.0 0.6 1.7
H -1.4 2.3 0.2
H -2.1 1.6 1.7
H -2.7 1.1 0.1
H -1.2 -0.6 1.1
H 0.1 0.5 1.2
H 0.0 0.8 -1.3
H -1.3 -0.4 -1.4
H 0.6 -1.6 -1.9
H 0.3 -2.1 -0.3
H 2.8 -1.2 -1.2

Saddle point (Å), 47.9 kcal/mol above the start
C -1.2 1.3 1.1
C -0.6 0.1 0.5
C -0.7 -0.2 -1.0
C 0.5 -1.1 -1.4
C 1.6 -0.8 -0.5
C 1.3 0.1 0.6
S 2.1 0.6 2.0
H -1.2 2.1 0.4
H -0.7 1.5 2.0
H -2.2 1.0 1.4
H -0.6 -0.8 1.1
H 0.7 0.9 0.2
H -0.6 0.7 -1.6
H -1.7 -0.7 -1.2
H 0.7 -1.1 -2.4
H 0.2 -2.2 -1.1
H 2.5 -1.3 -0.5

Product (Å), -22.0 kcal/mol from the start
C -1.3 1.2 1.0
C -0.5 -0.0 0.6
C -0.9 -0.6 -0.8
C 0.3 -1.2 -1.4
C 1.4 -0.4 -0.7
C 1.0 0.2 0.4
S 1.9 1.1 1.6
H -1.1 2.0 0.3
H -0.9 1.6 2.0
H -2.3 1.0 1.1
H -0.6 -0.8 1.3
H 3.1 0.8 1.1
H -1.3 0.3 -1.4
H -1.8 -1.2 -0.7
H 0.3 -1.1 -2.5
H 0.4 -2.2 -1.2
H 2.5 -0.5 -1.0

Changing bonds at start, saddle and product (Å; atoms numbered as listed): C2–H12 1.09, 1.57, 3.73; C2–C6 3.29, 1.89, 1.51; S7–H12 2.98, 2.32, 1.34


CN(C)OSN → CN(C)[O-].[NH2+]=S (dissociation)

Start (Å)
C 0.7 1.0 -0.5
N -0.5 0.9 0.3
C -0.2 0.8 1.7
O -1.4 -0.2 -0.1
S -0.7 -1.7 -0.1
N -0.2 -2.0 -1.6
H 1.3 0.1 -0.3
H 1.2 1.9 -0.2
H 0.4 1.0 -1.5
H -1.2 0.7 2.3
H 0.4 -0.1 1.9
H 0.3 1.7 2.0
H -0.9 -2.1 -2.3
H 0.6 -1.5 -1.9

Saddle point (Å), 25.7 kcal/mol above the start
C 1.2 1.0 -0.3
N -0.2 1.0 0.2
C -0.4 1.2 1.6
O -1.0 0.2 -0.4
S -0.1 -2.6 -0.2
N -0.7 -2.4 -1.8
H 1.6 0.0 0.1
H 1.7 1.8 0.2
H 1.2 1.0 -1.3
H -1.5 1.4 1.8
H -0.1 0.3 2.2
H 0.1 2.1 2.0
H -1.6 -2.8 -2.0
H -0.5 -1.5 -2.2

Product (Å), +20.6 kcal/mol from the start
C 1.3 0.9 -0.6
N -0.1 1.0 -0.3
C -0.4 1.2 1.1
O -1.0 0.6 -1.0
S 0.1 -2.6 0.6
N -1.0 -2.3 -0.6
H 1.6 -0.1 -0.3
H 1.9 1.6 -0.1
H 1.4 1.0 -1.7
H -1.5 1.5 1.2
H -0.3 0.3 1.7
H 0.2 2.0 1.6
H -1.5 -3.1 -1.0
H -1.2 -1.4 -0.9

Bond lengths, start to saddle to product (Å; atoms in order): O4–S5 1.67, 2.95, 3.72


C[C@@]1(O)SN[C@H](F)C[C@H]1O → C[C@@]1(O)SN=CC[C@H]1O.F (loss of hydrogen fluoride)

Start (Å)
C 0.6 0.5 1.8
C 1.0 -0.3 0.5
O 2.4 -0.5 0.5
S 0.3 -2.0 0.6
N -1.3 -1.4 0.5
C -1.7 -0.8 -0.7
F -1.5 -1.6 -1.8
C -0.9 0.5 -0.9
C 0.6 0.3 -0.8
O 1.2 1.6 -0.9
H 1.0 1.6 1.6
H -0.4 0.5 1.9
H 1.1 0.1 2.6
H 2.8 0.3 0.1
H -1.9 -2.2 0.8
H -2.8 -0.6 -0.6
H -1.2 0.9 -1.9
H -1.3 1.2 -0.1
H 0.9 -0.3 -1.6
H 1.3 1.9 -1.8

Saddle point (Å), 45.3 kcal/mol above the start
C 0.6 0.6 1.8
C 1.1 -0.2 0.6
O 2.5 -0.4 0.6
S 0.4 -1.9 0.6
N -1.2 -1.6 0.3
C -1.7 -0.5 -0.4
F -2.6 -2.1 -1.6
C -0.9 0.6 -0.8
C 0.6 0.4 -0.8
O 1.4 1.6 -0.9
H 1.0 1.6 1.7
H -0.4 0.6 1.9
H 1.1 0.1 2.7
H 2.9 0.3 0.2
H -1.8 -2.4 0.2
H -2.7 -0.5 -0.5
H -1.2 0.8 -1.8
H -1.1 1.5 -0.2
H 1.0 -0.3 -1.6
H 1.4 1.8 -1.8

Product (Å), -1.4 kcal/mol from the start
C 0.7 0.6 1.7
C 1.1 -0.2 0.5
O 2.5 -0.4 0.5
S 0.4 -1.8 0.5
N -1.2 -1.6 -0.0
C -1.6 -0.5 -0.6
F -3.1 -3.3 0.1
C -0.8 0.7 -0.9
C 0.7 0.5 -0.8
O 1.4 1.8 -0.9
H 1.1 1.7 1.6
H -0.4 0.6 1.8
H 1.1 0.1 2.6
H 2.9 0.5 0.2
H -2.4 -2.8 0.1
H -2.6 -0.5 -0.9
H -1.1 1.0 -1.9
H -1.1 1.5 -0.2
H 1.1 -0.1 -1.6
H 1.5 2.0 -1.8

Bond lengths, start to saddle to product (Å; atoms in order): N5–H15 1.01, 1.03, 1.73; C6–F7 1.40, 2.20, 3.31; F7–H15 2.70, 1.92, 0.94